[1,6] hydrogen shift, calculated (gas phase, electronic energies; closed-shell steps only; from a machine-learned potential)

(reaction energy; kcal/mol)
C/C=C/C(N)=C=N → C=C/C=C(/N)[C]N: +18.8 ± 0.5
CC1C(F)=CSN=C1N → C[C@H]1C(=N)N=S=C[C@@H]1F: +22.3 ± 0.6
OC(O)C1=NN=C=CC1O → OC1=C(C(O)O)N=N[C]C1: +8.1 ± 2.1
CN=C=C1OCCN=C1F → C=N[C]C1=C(F)NCCO1: +24.1 ± 0.7
C=C(C)C1=C=NCCC1 → CC(C)=C1[C]N=CCC1: +12.4 ± 0.7
C=C=C=C(C#CC)NO → CC#CC(C#CC)=[NH+][O-]: -14.7 ± 0.6